Calculated start, saddle point and product (electronic energies, gas phase; from a machine-learned potential, ±3 kJ/mol)

C=C1CC(N)=CC(=O)O1 → C=C(N)C=C=O.C=C=O (retro-[4+2] cycloaddition)

16
reactant, positions in Å
C -2.526 -0.526 -0.224
C -1.317 0.005 -0.370
C -0.456 0.509 0.741
C 0.968 0.096 0.527
N 1.780 0.139 1.626
C 1.393 -0.183 -0.719
C 0.525 -0.031 -1.876
O 0.898 -0.060 -3.018
O -0.819 0.169 -1.645
H -2.961 -0.623 0.758
H -3.088 -0.847 -1.086
H -0.492 1.602 0.784
H -0.835 0.131 1.690
H 2.701 -0.252 1.538
H 1.352 0.017 2.525
H 2.419 -0.437 -0.938

16
transition state, 244 kJ/mol above the reactant
C -2.086 -1.193 0.291
C -1.398 -0.462 -0.600
C -0.452 0.941 0.510
C 0.789 0.334 0.452
N 1.279 -0.392 1.497
C 1.624 0.383 -0.715
C 1.231 0.961 -1.851
O 0.991 1.501 -2.836
O -1.125 -0.269 -1.752
H -2.031 -1.016 1.348
H -2.760 -1.941 -0.099
H -0.664 1.762 -0.158
H -0.970 0.957 1.457
H 1.895 -1.157 1.279
H 0.633 -0.584 2.243
H 2.582 -0.112 -0.754

16
product, 200 kJ/mol relative to the reactant
C -2.107 -1.603 0.031
C -1.606 -1.120 -1.083
C -0.219 1.395 0.823
C 0.802 0.551 0.602
N 1.158 -0.479 1.476
C 1.702 0.650 -0.553
C 1.303 1.144 -1.709
O 0.962 1.575 -2.727
O -1.166 -0.710 -2.076
H -2.049 -1.005 0.922
H -2.595 -2.562 0.011
H -0.356 2.270 0.205
H -0.892 1.248 1.655
H 1.385 -1.343 1.009
H 0.486 -0.630 2.211
H 2.731 0.330 -0.484

Bond lengths, start to saddle to product (Å; atoms in order): C2–C3 1.49, 2.02, 3.45; C7–O9 1.38, 2.66, 3.11


C=CC1=CC(O)C1 → C=CC(=C)/C=C/O (ring opening)

15
reactant, positions in Å
C 2.059 -1.025 -1.235
C 0.768 -1.274 -0.985
C -0.081 -0.339 -0.281
C -1.384 -0.325 0.065
C -1.320 1.075 0.631
O -1.694 1.275 1.974
C 0.207 1.036 0.294
H 2.517 -0.099 -0.910
H 2.681 -1.732 -1.763
H 0.318 -2.203 -1.312
H -2.197 -1.028 -0.057
H -1.867 1.821 0.058
H -1.296 0.575 2.496
H 0.834 1.040 1.185
H 0.566 1.791 -0.407

15
transition state, 116 kJ/mol above the reactant
C 1.999 -0.921 -1.568
C 0.734 -1.089 -1.164
C 0.099 -0.259 -0.151
C -1.156 -0.402 0.408
C -1.516 0.923 0.767
O -2.225 1.237 1.885
C 0.577 0.990 0.352
H 2.632 -0.171 -1.116
H 2.423 -1.529 -2.353
H 0.127 -1.866 -1.612
H -1.742 -1.294 0.601
H -1.647 1.677 0.008
H -2.091 0.543 2.536
H 0.708 1.099 1.417
H 1.188 1.652 -0.259

15
product, -25 kJ/mol relative to the reactant
C 1.963 -1.150 -1.446
C 0.698 -0.859 -1.130
C 0.302 0.163 -0.142
C -0.885 -0.147 0.669
C -1.791 0.776 1.007
O -2.893 0.575 1.773
C 0.979 1.315 -0.017
H 2.790 -0.653 -0.957
H 2.195 -1.895 -2.192
H -0.107 -1.412 -1.600
H -1.037 -1.179 0.970
H -1.722 1.801 0.670
H -2.896 -0.335 2.082
H 0.735 2.026 0.759
H 1.782 1.562 -0.697

Bond lengths, start to saddle to product (Å; atoms in order): C5–C7 1.56, 2.14, 3.00


CC(=O)NCOC(=O)/C=C/S → CC(=O)NCOC(=O)CC=S ([1,3] hydrogen shift)

20
reactant, positions in Å
C 2.894 1.067 -1.706
C 2.439 0.302 -0.707
C 1.103 -0.302 -0.820
O 0.343 -0.167 -1.755
O 0.813 -1.036 0.267
C -0.481 -1.672 0.222
S 4.420 1.882 -1.800
N -1.554 -0.747 0.289
C -2.071 -0.338 1.493
C -3.074 0.783 1.388
O -1.744 -0.842 2.547
H 2.267 1.220 -2.575
H 3.007 0.101 0.189
H -0.505 -2.303 1.102
H -0.544 -2.247 -0.696
H 4.892 1.482 -0.614
H -1.751 -0.215 -0.540
H -2.547 1.721 1.215
H -3.763 0.621 0.561
H -3.623 0.853 2.320

20
transition state, 240 kJ/mol above the reactant
C 2.954 0.702 -2.187
C 2.477 0.103 -0.993
C 1.097 -0.389 -0.929
O 0.260 -0.195 -1.787
O 0.849 -1.060 0.207
C -0.497 -1.570 0.309
S 4.137 1.832 -1.852
N -1.470 -0.549 0.451
C -1.896 -0.128 1.687
C -2.833 1.053 1.652
O -1.545 -0.669 2.714
H 2.550 0.525 -3.177
H 3.207 -0.453 -0.412
H -0.493 -2.177 1.207
H -0.700 -2.159 -0.581
H 3.288 1.260 -0.510
H -1.703 -0.015 -0.367
H -2.260 1.962 1.467
H -3.574 0.951 0.862
H -3.325 1.136 2.615

20
product, 15 kJ/mol relative to the reactant
C 2.988 0.654 -2.075
C 2.624 -0.132 -0.856
C 1.164 -0.512 -0.846
O 0.394 -0.322 -1.756
O 0.826 -1.092 0.309
C -0.558 -1.510 0.377
S 3.847 2.018 -2.062
N -1.460 -0.419 0.431
C -1.881 0.103 1.629
C -2.724 1.345 1.506
O -1.591 -0.403 2.693
H 2.633 0.239 -3.015
H 3.198 -1.064 -0.842
H -0.629 -2.070 1.301
H -0.765 -2.126 -0.493
H 2.871 0.408 0.055
H -1.647 0.076 -0.423
H -2.074 2.203 1.340
H -3.418 1.277 0.672
H -3.270 1.493 2.432

Changing bonds at start, saddle and product (Å; atoms numbered as listed): S7–H16 1.34, 1.69, 2.83; C2–H16 2.72, 1.49, 1.09